[3,3] sigmatropic shift: 12 computed examples (gas phase, electronic energies; ±0.7 kcal/mol)

reaction energy, barrier in kcal/mol
- O=NC1(F)C(=O)N=CC=C1Cl → O=C=NC1C=C(Cl)C(F)=NO1: -23, 22
- C=CC(S/C=C/S(C)=O)C1CO1 → CS(=O)C(C=S)C/C=C/C1CO1: -5, 23
- C=CC(C#CC)S/C=C/CC → C=CC=C=C(C)C(C=S)CC: -6, 24
- C=CCS/C=C/COC → C=CCC(C=S)COC: -2, 25
- C=CC(C)S/C=C/C(C)=O → C/C=C/CC(C=S)C(C)=O: 1, 26
- C=CCS/C=C/O → C=CCC(O)C=S: -2, 26
- C=CCS/C=C/C=O → C=CCC(C=O)C=S: 6, 28
- C=CC(C=O)S/C=C/CO → O=C/C=C/CC(C=S)CO: -7, 28
- C=CC(S/C=C/Br)c1ccco1 → C=C/C=C1\OC=C[C@@H]1[C@H](Br)C=S: 8, 32
- C=CCS/C=C/P(C)C → C=CCC(C=S)P(C)C: 0, 32
- C=C/C=C/SCC=C → C=CCC(C=C)C=S: 4, 32
- C=CC(C=O)S/C=C/CO → C=C/C=C\OC(C=S)CO: 11, 38